Computed activation energies (gas phase, electronic energies; relative to separate molecules; closed-shell steps only; machine-learned potential)

Start: C/N=C(/O)F.Cl/C=C\C1CN1

| product | barrier (kcal/mol) |
|---|---|
| CN(C(=O)F)[C@H](CCl)[C@H]1CN1 | 25.3 ± 0.8 |
| C=N[C@](O)(F)[C@@H](Cl)C[C@H]1CN1 | 39.3 ± 0.8 |
| C=N[C@](O)(F)[C@@H](CCl)[C@@H]1CN1 | 45.2 ± 0.8 |

---

Start: CC1(O)CO/C(=N/O)C1

| product | barrier (kcal/mol) |
|---|---|
| C=C(NO)OCC(C)=O | 56.0 ± 0.6 |
| CC1=C/C(=N\O)OC1.O | 65.2 ± 0.6 |
| C=C1CO/C(=N/O)C1.O | 71.6 ± 0.6 |
| C[C@]1(O)CO[C@H](N=O)C1 | 84.6 ± 0.6 |
| CO/C(CC(C)=O)=N/O | 89.5 ± 0.6 |

---

Start: C=CO[C@]1(C)C[C@@H]1C

| product | barrier (kcal/mol) |
|---|---|
| CC1=CC1C.CC=O | 63.1 ± 0.3 |

---

Start: OC/C=C\[SiH3].OC=C1CNC1

| product | barrier (kcal/mol) |
|---|---|
| OC/C=C\[SiH2]C1(CO)CNC1 | 51.6 ± 0.8 |

---

Start: N=C1C(=S)CC12CC2

| product | barrier (kcal/mol) |
|---|---|
| N=C1SC12CC21CC1 | 52.1 ± 0.6 |
| N=C1C(S)=CC12CC2 | 56.5 ± 0.6 |
| N#CC1(CC=S)CC1 | 81.2 ± 0.6 |

---

Start: CC(C)(C)[C@H](Br)[C@](C)(O)S

| product | barrier (kcal/mol) |
|---|---|
| CC(=S)C(Br)C(C)(C)C.O | 38.1 ± 0.7 |
| CC(=O)C(Br)C(C)(C)C.S | 43.1 ± 0.7 |
| C/C(S)=C(/Br)C(C)(C)C.O | 71.9 ± 0.7 |
| CC(C)(C)CBr.CC(O)=S | 76.2 ± 0.7 |
| CC(=O)S.CC(C)(C)CBr | 84.3 ± 0.7 |
| C.CC(C)(C)C(Br)C(=O)S | 86.5 ± 0.7 |

---

Start: NC1=NSCC1CBr

| product | barrier (kcal/mol) |
|---|---|
| N=C1NSCC1CBr | 55.0 ± 0.6 |
| Br.C=C1CSN=C1N | 58.1 ± 0.6 |
| NC1=NSCCC1Br | 68.3 ± 0.7 |
| N[C@]12NSC[C@H]1[C@@H]2Br | 81.0 ± 0.6 |
| C=C(CBr)C(N)N=S | 95.4 ± 2.1 |
| N=C=NSCCCBr | 99.5 ± 0.6 |

---

Start: CC(C)(C)C(=N)C(=O)Br

| product | barrier (kcal/mol) |
|---|---|
| Br.CC(C)(C)C#N.[C-]#[O+] | 30.3 ± 0.6 |
| CC(C)(C)C(=N)Br.[C-]#[O+] | 43.0 ± 0.6 |
| CC(C)(C)C(=O)C(=N)Br | 74.8 ± 0.6 |
| C=C(C)C.N=C=C(O)Br | 76.2 ± 0.6 |
| CC(C)(CBr)C(=N)C=O | 78.2 ± 0.6 |
| C=C(C)C.N=CC(=O)Br | 88.7 ± 2.1 |
| CC(C)C.N#CC(=O)Br | 102.8 ± 0.7 |

---

Start: C=C1OC(Cl)S1

| product | barrier (kcal/mol) |
|---|---|
| C=C=S.O=CCl | 37.4 ± 0.4 |
| C=C=O.S=CCl | 41.7 ± 0.5 |
| C=C1O[CH-][S+]1Cl | 51.4 ± 0.5 |
| ClCC1=[S+][CH-]O1 | 55.5 ± 0.5 |

---

Start: C=C(N)/C(O)=C/COCC

| product | barrier (kcal/mol) |
|---|---|
| C=CC(O)C(=C)N.CC=O | 55.3 ± 0.7 |
| CCOC/C=C(\O)C(C)=N | 86.0 ± 0.7 |
| C=C([NH3+])[C-](O)/C=C/OCC | 90.5 ± 0.8 |

---

Start: CNC(=O)C(O)CF

| product | barrier (kcal/mol) |
|---|---|
| CN[C@]1(O)O[C@@H]1CF | 47.3 ± 0.6 |
| C/N=C(/O)C(O)CF | 52.3 ± 0.6 |
| C[NH2+][C@]1([O-])O[C@@H]1CF | 62.0 ± 0.6 |
| CN.O=CCF.[C-]#[O+] | 63.2 ± 0.6 |
| C/N=C(\O)C1CO1.F | 65.0 ± 0.6 |
| C=C(O)C(=O)NC.F | 65.9 ± 0.6 |
| COC(=N)C(O)CF | 76.6 ± 0.6 |
| CNC(=O)/C=C/F.O | 79.3 ± 0.6 |
| CN=C=O.OCCF | 104.4 ± 0.6 |
| CNC1(C=O)CO1.F | 109.7 ± 0.6 |

---

Start: C=N[C@H](C(C)=O)[C@@H](OC)OO

| product | barrier (kcal/mol) |
|---|---|
| C=N[C@H]1[C@@H](OC)OO[C@@]1(C)O | 43.2 ± 0.8 |
| C=[NH+][C@H](C(=C)[O-])[C@@H](OC)OO | 43.6 ± 0.8 |